Calculated reaction energies (gas phase, no zero-point energy; reactants and products apart; ±0.6 kcal/mol)

reaction, reaction energy (kcal/mol)
CC(=O)NC(F)F.P >> CC(O)(P)NC(F)F  4.9
CC(=O)NC(F)F.P >> CC(NC(F)F)OP  -2.2
CC(=O)NC(F)F.P >> CC=O.FC(F)NP  11.8
CC(=O)NC(F)F.P >> CC(=O)N(P)C(F)F.[H][H]  11.4